Isomers by computed energy, eV (gas phase, no zero-point energy; best shapes found)

C[C@@H]1[C@@H](C)[C@H](C)C[C@@H]1F  0.00
CC[C@H]1C[C@@H](C)C[C@@H]1F  0.08 ± 0.03
C/C=C\[C@H](F)[C@H](C)CC  0.83 ± 0.03
CC[C@H]1[C@H](C)[C@@H](C)[C@H]1F  0.85 ± 0.03

CC1SC(C(=O)Cl)=C1N=N  0.00
C/C=C(\N=N)C(=S)C(=O)Cl  0.15 ± 0.03
CC1NN=C1C(=S)C(=O)Cl  0.25 ± 0.03
CC1N=N/C1=C(/S)C(=O)Cl  0.39 ± 0.03
CC1N=[NH+]/C1=C(/[S-])C(=O)Cl  0.53 ± 0.03
C/C=[NH+]/N=C=C([S-])C(=O)Cl  1.52 ± 0.03

CC1=CC(C)(NN)CS1  0.00
C/C=C1/NNC1(C)CS  1.09 ± 0.03
CC#CC(C)(CS)NN  1.39 ± 0.03

CC(Cl)OC(C)(C)Br  0.00
CC(C)(Br)OCCCl  0.21 ± 0.02
CC(CBr)OCCCl  0.49 ± 0.02

CC1=CC(=C=O)C(=O)C1N  0.00
C=C1CC(=C=O)C(=O)C1N  0.20 ± 0.03
C[C@]12CC(=C=O)C(=O)[C@H]1N2  0.50 ± 0.03
CC1=[NH+][CH-]C(=O)C(=C=O)C1  0.93 ± 0.03
C[C@@]12CC3=C(O)N1[C@@H]2C3=O  3.43 ± 0.03

C=NP(F)C(=O)CS  0.00
C=C1OCN(S)P1F  0.14 ± 0.02
C/C(O/C=N/S)=P\F  1.08 ± 0.02
C#CP(F)N(S)CO  1.15 ± 0.02
C=NP(F)C(=C)OS  1.18 ± 0.02
C/C(OCN=S)=P\F  1.97 ± 0.09